Calculated reaction energies (electronic energies, gas phase; reactants and products apart; from a machine-learned potential, ±0.018 eV)

**Br.COC=O**

| product | reaction energy (eV) |
|---|---|
| COC(O)Br | 0.10 |
| CO.O=CBr | 0.61 |
| COC(=O)Br.[H][H] | 0.64 |


**Br.C=O**

| product | reaction energy (eV) |
|---|---|
| OCBr | -0.71 |
| O=CBr.[H][H] | 0.25 |
| COBr | 0.85 |


**Br.NC(=O)C=O**

| product | reaction energy (eV) |
|---|---|
| N[C@]1(O)O[C@H]1Br | 0.85 |
| NC(=O)C(O)Br | -0.66 |